Computed reactions, easiest found (electronic energies, gas phase; reactants and products apart; closed-shell steps only; ±0.5 kcal/mol)

reaction, barrier, reaction energy (kcal/mol)
CC(Cl)B(N)O -> C=CB(N)O.Cl | 53.5 | 19.7
CC(Cl)B(N)O -> CC1[NH2+][B-]1(O)Cl | 57.1 | 14.9
CC(Cl)B(N)O -> CC(N)B=O.Cl | 66.2 | 44.0
CC(Cl)B(N)O -> NB(O)CCCl | 69.1 | 2.1
CC(Cl)B(N)O -> CC1NB1O.Cl | 71.3 | 57.8
CC(Cl)B(N)O -> CCCl.N=BO | 90.5 | 45.9
CNN/C(C=[SH+])=P(\C)=C\[O-] -> C=N.CP(C=O)C(=N)CS | 41.8 | -4.1
CCc1nc[nH]c(=O)n1 -> CC/C(N=C=O)=N/C=N | 26.2 | 24.2
CCc1nc[nH]c(=O)n1 -> CCc1ncnc(O)n1 | 38.2 | -1.2
CCc1nc[nH]c(=O)n1 -> CCc1ncnc(=O)[nH]1 | 75.0 | -0.4
CCc1nc[nH]c(=O)n1 -> CCC1=NCN2C(=O)N12 | 89.0 | 65.9
C=C=C(O)CS.[SiH3][C@H]1C2=C[C@@H]21 -> C=C1[C@@](O)(CS)[C@@]12C=C[C@H]2[SiH3] | 0.9 | -69.6
C=NOC(=O)SC(C)CC -> C#N.CCC(C)SC(=O)O | 34.9 | -32.5
C=NOC(=O)SC(C)CC -> C=CCC.C=NOC(O)=S | 53.7 | 33.1
C=NOC(=O)SC(C)CC -> CCC(C)SC(=O)OC=N | 76.9 | -36.0
C=NC(C)(Cl)CS -> C=N/C(C)=C\S.Cl | 34.4 | 19.6
C=NC(C)(Cl)CS -> C=NC(=C)CS.Cl | 38.0 | 21.3
C=NC(C)(Cl)CS -> CC1(Cl)CSCN1 | 40.8 | -12.8
C=NC(C)(Cl)CS -> C/N=C(/C)Cl.C=S | 45.6 | 22.9
C=NC(C)(Cl)CS -> C=NC(C)(S)CCl | 45.8 | 4.7
C=NC(C)(Cl)CS -> C=C(Cl)CS.C=N | 74.0 | 27.5
C=NC(C)(Cl)CS -> C=NC(C)Cl.C=S | 95.8 | 29.4